Computed reactant, transition state and product (gas phase, electronic energies; ±3 kJ/mol)

C/C(=N/CS)C(C)(O)F → CC(=O)/C(C)=N\CS.F (loss of hydrogen fluoride)

Start (Å)
C 2.31 -0.01 -0.30
C 0.91 0.18 0.20
N 0.54 1.35 0.54
C -0.78 1.67 1.01
S -1.44 2.88 -0.18
C 0.02 -1.07 0.22
C -1.00 -1.06 -0.90
O 0.86 -2.17 0.15
F -0.66 -1.13 1.43
H 2.30 -0.48 -1.29
H 2.86 -0.67 0.36
H 2.79 0.96 -0.36
H -0.68 2.15 1.98
H -1.48 0.84 1.10
H -2.67 2.93 0.35
H -1.64 -0.18 -0.83
H -0.49 -1.04 -1.86
H -1.61 -1.96 -0.83
H 0.31 -2.95 0.06

Saddle point (Å), 175 kJ/mol above the start
C 2.41 0.03 -0.30
C 0.97 0.19 0.11
N 0.58 1.29 0.62
C -0.79 1.48 1.06
S -1.52 2.67 -0.11
C 0.13 -1.04 -0.18
C -1.02 -0.93 -1.10
O 0.71 -2.19 -0.02
F -0.69 -1.44 1.48
H 2.48 -0.29 -1.34
H 2.88 -0.73 0.31
H 2.91 0.99 -0.17
H -0.74 1.95 2.04
H -1.39 0.58 1.12
H -2.73 2.69 0.47
H -1.59 -0.01 -0.96
H -0.59 -0.91 -2.10
H -1.65 -1.81 -1.00
H 0.09 -2.25 0.95

Product (Å), -8 kJ/mol from the start
C 2.40 0.02 -0.66
C 1.10 0.35 -0.00
N 0.87 1.51 0.47
C -0.40 1.76 1.11
S -1.34 2.85 -0.01
C 0.11 -0.80 0.06
C -0.98 -0.82 -0.96
O 0.26 -1.66 0.91
F -1.57 -3.55 0.90
H 2.24 -0.34 -1.67
H 2.91 -0.77 -0.10
H 3.02 0.91 -0.68
H -0.21 2.29 2.04
H -0.99 0.87 1.33
H -2.40 2.98 0.79
H -1.52 0.13 -0.93
H -0.53 -0.90 -1.95
H -1.66 -1.66 -0.79
H -0.87 -2.92 0.98

Changing bonds at start, saddle and product (Å; atoms numbered as listed): C6–F9 1.39, 1.89, 3.32; O8–H19 0.96, 1.15, 1.70; F9–H19 2.48, 1.24, 0.94


CC(N)C(O)=C=C(N)P → CC(N)C#CC(=N)P.O (loss of water)

Start (Å)
C -2.33 0.57 0.98
C -1.39 0.58 -0.21
N -2.18 0.60 -1.44
C -0.39 -0.56 -0.14
O -0.91 -1.83 -0.11
C 0.91 -0.38 -0.16
C 2.19 -0.08 -0.09
N 3.03 0.12 -1.20
P 2.97 0.37 1.51
H -1.77 0.57 1.92
H -2.98 -0.30 0.97
H -2.97 1.45 0.95
H -0.80 1.50 -0.19
H -2.76 -0.23 -1.51
H -1.58 0.60 -2.25
H -1.84 -1.78 0.11
H 2.63 -0.25 -2.05
H 3.96 -0.25 -1.06
H 3.98 -0.62 1.49
H 2.10 -0.40 2.32

Saddle point (Å), 178 kJ/mol above the start
C -2.55 0.11 0.55
C -1.54 0.95 -0.22
N -1.95 1.05 -1.61
C -0.16 0.44 -0.03
O -0.21 -1.17 -1.03
C 0.99 0.73 0.47
C 2.16 -0.08 0.36
N 2.20 -1.01 -0.55
P 3.58 0.34 1.43
H -2.27 0.03 1.60
H -2.61 -0.90 0.13
H -3.53 0.57 0.48
H -1.54 1.95 0.20
H -1.76 0.15 -2.05
H -1.36 1.72 -2.09
H -0.60 -1.84 -0.46
H 1.15 -1.23 -0.95
H 3.03 -1.57 -0.64
H 4.03 -0.98 1.65
H 2.81 0.42 2.61

Product (Å), 7 kJ/mol from the start
C -2.50 0.55 0.95
C -1.51 1.32 0.08
N -1.89 1.19 -1.32
C -0.14 0.83 0.32
O -0.43 -1.63 -1.87
C 0.93 0.28 0.36
C 2.16 -0.45 0.33
N 2.24 -1.47 -0.44
P 3.55 0.29 1.30
H -2.25 0.64 2.01
H -2.47 -0.51 0.68
H -3.50 0.93 0.78
H -1.56 2.38 0.35
H -1.69 0.24 -1.62
H -1.31 1.79 -1.89
H -0.50 -2.44 -2.37
H 0.45 -1.67 -1.45
H 3.16 -1.91 -0.39
H 4.25 -0.92 1.49
H 2.89 0.24 2.55

Changing bonds at start, saddle and product (Å; atoms numbered as listed): C4–O5 1.38, 1.90, 3.30; N8–H17 1.01, 1.15, 2.07; O5–H17 4.34, 1.36, 0.97


C=C1CCCC(N)C1=C → C=C=C(C)CCCC=N

Start (Å)
C 1.55 1.43 1.28
C 0.51 0.99 0.56
C -0.91 1.01 1.06
C -1.56 -0.36 0.90
C -1.44 -0.85 -0.54
C 0.02 -0.93 -1.00
N 0.81 -1.95 -0.31
C 0.69 0.41 -0.79
C 1.37 1.03 -1.76
H 2.56 1.37 0.90
H 1.40 1.86 2.26
H -1.48 1.73 0.46
H -0.93 1.34 2.10
H -2.61 -0.31 1.20
H -1.07 -1.07 1.58
H -1.90 -1.84 -0.65
H -1.98 -0.17 -1.20
H 0.04 -1.17 -2.06
H 0.28 -2.80 -0.21
H 1.05 -1.64 0.63
H 1.82 2.00 -1.60
H 1.49 0.57 -2.73

Saddle point (Å), 263 kJ/mol above the start
C 1.55 0.42 1.29
C 0.54 1.02 0.46
C -0.88 1.13 0.95
C -1.55 -0.26 0.84
C -1.35 -0.87 -0.55
C 0.13 -1.04 -0.88
N 0.91 -1.83 -0.10
C 0.67 0.71 -0.89
C 1.01 1.22 -2.06
H 2.57 0.65 1.01
H 1.38 0.49 2.36
H -1.42 1.84 0.32
H -0.90 1.48 1.98
H -2.62 -0.15 1.06
H -1.14 -0.92 1.60
H -1.84 -1.85 -0.59
H -1.83 -0.24 -1.30
H 0.35 -1.15 -1.94
H 0.37 -2.14 0.71
H 1.46 -0.72 0.91
H 1.32 2.26 -2.15
H 0.99 0.62 -2.96

Product (Å), 121 kJ/mol from the start
C 1.60 0.48 1.28
C 0.56 1.02 0.34
C -0.89 0.98 0.78
C -1.47 -0.43 0.85
C -1.46 -1.16 -0.49
C -0.10 -1.69 -0.89
N 0.59 -2.54 -0.24
C 0.88 1.52 -0.83
C 1.20 2.01 -2.00
H 2.60 0.65 0.90
H 1.51 0.96 2.26
H -1.49 1.57 0.09
H -0.96 1.45 1.76
H -2.49 -0.36 1.21
H -0.92 -1.03 1.59
H -2.15 -2.01 -0.45
H -1.83 -0.48 -1.27
H 0.32 -1.34 -1.83
H 0.10 -2.81 0.62
H 1.47 -0.59 1.42
H 1.43 3.07 -2.12
H 1.25 1.39 -2.88

Changing bonds at start, saddle and product (Å; atoms numbered as listed): C6–C8 1.51, 1.84, 3.36; N7–H20 1.01, 1.60, 2.70; C1–H20 3.18, 1.21, 1.09